Calculated relative energies of isomers, kcal/mol (electronic energies, gas phase; best shapes found; ±0.3 kcal/mol)

isomer,energy
C1=CN[SiH2]C1,0.0
C1=N[SiH2]CC1,1.9
C=C/C=N\[SiH3],26.2
C/C=C\N=[SiH2],41.4
[SiH2]=NC1CC1,53.2